Isomers by computed energy, eV (gas phase, electronic energies; best shapes found; ±0.02 eV)

isomer,energy
C=C/C=N\C=C(\C)F,0.00
C/C(F)=C1/N=CC1C,0.33
C/C=C/N=C=C(C)F,0.62
CC#C/N=C\C(C)F,0.65

isomer,energy
C=CC(=O)CC(=O)F,0.00
CC(=O)/C=C\C(=O)F,0.02
C=C(O)/C=C/C(=O)F,0.13
C=C(O)/C=C\C(=O)F,0.17
C=CC(=C)OC(=O)F,0.42
O=C(F)CC1CC1=O,0.97
O=C1C[C@@]2(F)C[C@@H]1O2,1.06
C#CC(O)CC(=O)F,1.20
C=C1OC1CC(=O)F,1.31

isomer,energy
B/C=C/C(C)C#C,0.00
BC(=C)C(C)C#C,0.06
C#C[C@@H](C)[C@@H]1BC1,0.64

isomer,energy
O=C(CF)C(Cl)CCl,0.00
O/C(=C\F)C(Cl)CCl,0.39
OC(Cl)(/C=C\Cl)CF,0.42
O[C@@]1(CF)[C@H](Cl)[C@@H]1Cl,0.92